Calculated barriers (gas phase, electronic energies; relative to separate molecules; closed-shell steps only; machine-learned potential)

Reactant: C=C(Cl)OO.CC1(N2OC(=O)O2)NO1
Product: C=C(Cl)OOC1(O)ON(C2(C)NO2)O1
Barrier: 187 ± 4 kJ/mol

Reactant: C=CN(C)C.COC/C=C\O
Product: COCC(C=O)CCN(C)C
Barrier: 152 ± 3 kJ/mol

Reactant: C=CN(C)C.COC/C=C\O
Product: CO/C=C\[C@@H](O)[C@@H](C)N(C)C
Barrier: 166 ± 3 kJ/mol

Reactant: CS.O/C=C\c1ccc(F)cc1
Product: CSC(O)Cc1ccc(F)cc1
Barrier: 194 ± 4 kJ/mol

Reactant: CS.O/C=C\c1ccc(F)cc1
Product: CSC(CO)c1ccc(F)cc1
Barrier: 203 ± 9 kJ/mol

Reactant: CS.O/C=C\c1ccc(F)cc1
Product: CSC(O)/C=C1\C=CC(F)=CC1
Barrier: 231 ± 9 kJ/mol

Reactant: CS.O/C=C\c1ccc(F)cc1
Product: O/C=C\[C@]1(CS)C=C[C@H](F)C=C1
Barrier: 303 ± 4 kJ/mol

Reactant: CS.O/C=C\c1ccc(F)cc1
Product: O/C=C\C1=CCC(F)=CC1CS
Barrier: 312 ± 4 kJ/mol

Reactant: O/C=C/CF.c1cc[nH]c1
Product: O[C@@H]1[C@@H](CF)[C@@H]2C=C[C@H]1N2
Barrier: 139 ± 3 kJ/mol

Reactant: O/C=C/CF.c1cc[nH]c1
Product: O=C[C@@H](CF)[C@H]1C=CNC1
Barrier: 143 ± 3 kJ/mol

Reactant: O/C=C/CF.c1cc[nH]c1
Product: O=C[C@@H](CF)[C@H]1CC=CN1
Barrier: 146 ± 3 kJ/mol

Reactant: O/C=C/CF.c1cc[nH]c1
Product: O[C@@H](CCF)[C@H]1C=CN=C1
Barrier: 188 ± 3 kJ/mol

Reactant: O/C=C/CF.c1cc[nH]c1
Product: O[C@@H](CCF)[C@@H]1C=CC=N1
Barrier: 194 ± 3 kJ/mol

Reactant: C=CC(=C)C.CC/C=C/O
Product: C=C(C)CCC(C=O)CC
Barrier: 127 ± 2 kJ/mol

Reactant: C=CC(=C)C.CC/C=C/O
Product: C=C(C)[C@@H](C)[C@H](C=O)CC
Barrier: 145 ± 2 kJ/mol

Reactant: CC(=O)O.O/C=C/c1ccc(Cl)cc1
Product: CC(O)(O)C(C=O)c1ccc(Cl)cc1
Barrier: 94 ± 4 kJ/mol

Reactant: CC(=O)O.O/C=C/c1ccc(Cl)cc1
Product: CC(=O)O[C@@H]1C=C(/C=C/O)C=C[C@H]1Cl
Barrier: 226 ± 4 kJ/mol

Reactant: CC(=O)O.O/C=C/c1ccc(Cl)cc1
Product: CC(O)(O)C1C=C(Cl)C=CC1=C=CO
Barrier: 279 ± 4 kJ/mol

Reactant: O/C=C/c1ccccc1.O=CO
Product: O=COC(CO)c1ccccc1
Barrier: 175 ± 2 kJ/mol

Reactant: O/C=C/c1ccccc1.O=CO
Product: O=CO[C@@H]1C=CC=C[C@H]1/C=C/O
Barrier: 238 ± 2 kJ/mol

Reactant: O/C=C/c1ccccc1.O=CO
Product: O=CC(OCO)c1ccccc1
Barrier: 256 ± 2 kJ/mol

Reactant: N#CC1=CC(=O)C1=O
Product: N#CC(=C=O)C=C=O
Barrier: 135 ± 2 kJ/mol

Reactant: N#CC1=CC(=O)C1=O
Product: N#CC1=C=C(O)C1=O
Barrier: 374 ± 2 kJ/mol